Calculated reaction energies (gas phase, electronic energies; relative to separate molecules; products apart, ions in contact; closed-shell steps only; from a machine-learned potential, ±0.6 kcal/mol)

From CC1C=C2NCN=C2C1
* CC1CC2=NCN=C2C1, reaction energy -6.8 kcal/mol
* CC1Cc2nc[nH]c2C1, reaction energy -16.3 kcal/mol  ([1,5] hydrogen shift)
* CC1C=C2[N-]C[NH+]=C2C1, reaction energy +30.9 kcal/mol  (hydrogen shift)
* C1NC2=C(N1)[C@@H]1C[C@@H]1C2, reaction energy +25.4 kcal/mol
* C=NC1=CC(C)CC1=N, reaction energy +9.3 kcal/mol

From CCC/C=C1\N=COC1CO
* C=O.CCCCc1cocn1, reaction energy +11.1 kcal/mol  (loss of formaldehyde)
* CCC/C=C(/C=C/O)NC=O, reaction energy -0.2 kcal/mol
* CC/C=C/C1=NCOC1CO, reaction energy +5.8 kcal/mol  ([1,5] hydrogen shift)
* C=N/C(=C\CCC)C(=O)CO, reaction energy +11.8 kcal/mol

From CN[C@@H](C)[C@@H](Cl)CO
* CN/C(C)=C/CO.Cl, reaction energy +14.3 kcal/mol  (loss of hydrogen chloride)
* C[NH2+]C(C)/C=C/O.[Cl-], reaction energy +4.2 kcal/mol  (loss of chloride)
* C=C(Cl)C(C)NC.O, reaction energy +11.4 kcal/mol  (loss of water)
* C=O.CNC(C)CCl, reaction energy +20.5 kcal/mol  (loss of formaldehyde)
* C/C=N/C.OCCCl, reaction energy +17.2 kcal/mol
* CNCCC(Cl)CO, reaction energy +1.0 kcal/mol

From C=C1CCN1Cl.C=C=NC#CCl
* C=C1CC2(CCN2Cl)C(Cl)=C=N1, reaction energy -38.3 kcal/mol  ([4+2] cycloaddition)
* ClC#C/N=C1/CCC2(Cl)CCN12, reaction energy -85.2 kcal/mol

From CCC(C)CCNC
* C=N.CCC(C)CC, reaction energy +14.6 kcal/mol
* CNCCC(C)(C)C, reaction energy -1.9 kcal/mol

From CB1C(F)=C1F.CC(C)=CSS
* CB1C(F)=C(F)C(C)(C)C1SS, reaction energy -57.8 kcal/mol
* CB(SSC=C(C)C)/C(F)=C/F, reaction energy -53.8 kcal/mol